Addition, calculated (electronic energies, gas phase; relative to the pair in contact; from a machine-learned potential, ±3 kJ/mol)

(reaction energy, barrier; kJ/mol)
- C=[N+]([O-])[O-].O=C1C=CC(=O)N1 → O=C1NC([O-])=CC1C[N+](=O)[O-]: -54, 26
- C#CCOS(C)(=O)=O.[F-] → [CH-]=C(F)COS(C)(=O)=O: +24, 41
- C=[N+]([O-])[O-].O=C1C=CC(=O)N1 → C=[N+]([O-])OC1C=C([O-])NC1=O: +56, 61
- CS(=O)(=O)OCc1cccs1.C[O-] → COC1(COS(C)(=O)=O)C=C[CH-]S1: +85, 98
- COS(C)(=O)=O.[CH2-]C#N → COS(C)(=O)([O-])CC#N: +35, 117
- COS(C)(=O)=O.[C-]#N → COS(C)(=O)([O-])C#N: +129, 157